Isomers, calculated energies in kcal/mol (electronic energies, gas phase; best shapes found; ±0.6 kcal/mol)

| isomer | energy |
|---|---|
| CCC(=O)CCCC=N | 0.0 |
| CCC1CN=CCCO1 | 11.4 |
| C=C(CC)OCCC=N | 18.5 |
| C=C(CC)OC/C=C\N | 20.1 |

---

| isomer | energy |
|---|---|
| COC(=N)CCF | 0.0 |
| COCC(=N)CF | 15.8 |
| COC/C(N)=C\F | 20.5 |